Addition: 7 computed examples (gas phase, electronic energies; relative to separate molecules; closed-shell steps only; ±0.8 kcal/mol)

barrier, reaction energy in kcal/mol
CC#CC(=O)Br.N[SiH](N)CO | CC=C=C(Br)O[Si](N)(N)CO | 27.6 | -42.0
C1NN2CC2O1.[C-]#[N+]NC=O | O=CN/N=[C-]\[NH+]1COC2CN21 | 7.4 | 7.0
C/C=C(\Cl)SC.C1=COCO1 | C=C[C@](Cl)(SC)[C@H]1COCO1 | 37.5 | -23.7
C1=CP2CN2C1.CN[SiH](C)N | CN[Si@H](C)N[C@H]1CCN2CP12 | 59.3 | -13.5
BrC1=CCN1.FC1CC=NO1 | F[C@H]1C[C@H]([C@H]2CN=C2Br)NO1 | 23.8 | -24.3
C=CN1N2CN12.CC(=O)NPO | CC(=O)N(PO)C(C)N1N2CN21 | 74.7 | -18.2
C=C/C=C(/C)F.N=CCPCO | C/C(F)=C/C(C)OCPCC=N | 55.8 | -13.0